Computed reactant, transition state and product (gas phase, electronic energies; from a machine-learned potential, ±0.6 kcal/mol)

O=C[C@@H]1C=C(F)[C@H](O)O1 → O=C/C(F)=C\C(O)C=O

Reactant (Å):
O 3.091 0.525 -0.189
C 1.910 0.710 -0.308
C 0.877 0.132 0.644
C 0.356 -1.174 0.126
C -0.949 -1.029 -0.053
F -1.811 -1.931 -0.493
C -1.437 0.349 0.285
O -2.049 1.003 -0.777
O -0.252 0.999 0.712
H 1.482 1.295 -1.143
H 1.330 0.039 1.634
H 0.961 -2.046 -0.057
H -2.174 0.363 1.087
H -1.456 0.976 -1.535

Transition state (Å), 48 kcal/mol above it:
O 2.986 0.477 -0.562
C 1.801 0.664 -0.594
C 0.869 0.185 0.507
C 0.311 -1.166 0.166
C -1.006 -1.110 0.031
F -1.804 -2.131 -0.252
C -1.668 0.231 0.196
O -1.906 0.962 -0.854
O -0.271 1.058 0.601
H 1.299 1.157 -1.448
H 1.402 0.195 1.456
H 0.928 -2.041 0.043
H -2.338 0.312 1.056
H -0.724 1.419 -0.412

Product (Å), at 6 kcal/mol:
O 2.540 -0.123 -1.311
C 1.662 0.592 -0.903
C 1.042 0.448 0.491
C 0.273 -0.849 0.532
C -1.014 -1.065 0.245
F -1.499 -2.318 0.365
C -2.062 -0.154 -0.250
O -1.892 1.013 -0.536
O 0.353 1.602 0.869
H 1.240 1.416 -1.506
H 1.876 0.343 1.185
H 0.845 -1.727 0.797
H -3.041 -0.634 -0.374
H -0.446 1.669 0.327

Changing bonds at start, saddle and product (Å; atoms numbered as listed): C7–O9 1.42, 1.67, 3.19; O8–H14 0.96, 1.34, 1.81; O9–H14 2.55, 1.17, 0.97


C=C(N=O)[C@@H]1C[C@@H]1C → C=CC/C=C(\C)N=O

Reactant (Å):
C -0.982 -0.683 1.713
C -1.153 -0.430 0.415
N -2.417 0.134 -0.057
O -3.013 0.801 0.760
C -0.246 -0.736 -0.706
C 1.208 -1.039 -0.484
C 0.820 0.262 -1.124
C 1.002 1.551 -0.372
H -1.748 -0.404 2.422
H -0.095 -1.180 2.072
H -0.733 -1.252 -1.523
H 1.580 -0.987 0.530
H 1.655 -1.809 -1.092
H 0.972 0.327 -2.192
H 0.331 2.323 -0.747
H 2.025 1.912 -0.472
H 0.796 1.416 0.690

Transition state (Å), 32 kcal/mol above it:
C -0.625 0.119 1.485
C -1.139 -0.525 0.356
N -2.526 -0.378 -0.025
O -3.234 0.160 0.805
C -0.380 -1.018 -0.697
C 1.103 -1.095 -0.748
C 0.957 0.337 -1.118
C 1.098 1.346 -0.139
H -1.339 0.595 2.144
H 0.261 -0.284 1.959
H -0.927 -1.302 -1.585
H 1.600 -1.244 0.207
H 1.487 -1.760 -1.512
H 0.656 0.575 -2.126
H 0.961 2.368 -0.471
H 1.914 1.218 0.566
H 0.134 1.093 0.734

Product (Å), at -10 kcal/mol:
C -0.824 0.043 1.635
C -1.311 -0.585 0.373
N -2.704 -0.865 0.168
O -3.432 -0.561 1.095
C -0.564 -0.940 -0.686
C 0.916 -0.735 -0.780
C 1.228 0.631 -1.330
C 1.910 1.559 -0.663
H -1.645 0.135 2.341
H -0.034 -0.555 2.087
H -1.093 -1.366 -1.531
H 1.378 -0.835 0.203
H 1.345 -1.499 -1.429
H 0.847 0.852 -2.320
H 2.103 2.532 -1.092
H 2.298 1.364 0.329
H -0.418 1.034 1.436

Bond lengths, start to saddle to product (Å; atoms in order): C5–C7 1.52, 1.95, 2.47; C8–H17 1.09, 1.32, 3.18; C1–H17 2.94, 1.44, 1.09


CN(O)C(Cl)=C=O → C/N=C(/Cl)C(=O)O ([1,3] shift of a group)

Reactant (Å):
C 0.549 0.994 0.684
N -0.558 0.349 -0.011
O -1.304 -0.375 0.996
C -0.159 -0.539 -1.020
Cl -1.257 -0.881 -2.306
C 0.977 -1.217 -0.966
O 2.023 -1.719 -0.920
H 1.136 1.541 -0.049
H 1.185 0.275 1.210
H 0.134 1.686 1.410
H -2.200 -0.056 0.861

Transition state (Å), 34 kcal/mol above it:
C 0.328 1.419 0.456
N -0.627 0.507 -0.157
O -0.313 -0.782 1.169
C -0.102 -0.374 -1.051
Cl -0.818 -0.622 -2.596
C 0.513 -1.436 -0.417
O 1.071 -2.454 -0.357
H 0.451 2.231 -0.262
H 1.299 0.952 0.635
H -0.090 1.812 1.376
H -1.185 -1.195 1.091

Product (Å), at -65 kcal/mol:
C 0.396 1.718 0.422
N -0.607 1.001 -0.349
O 0.065 -2.508 0.052
C -0.578 -0.233 -0.526
Cl -1.880 -0.963 -1.467
C 0.451 -1.233 -0.017
O 1.541 -0.875 0.324
H 1.214 1.984 -0.245
H 0.805 1.137 1.244
H -0.064 2.631 0.787
H -0.816 -2.599 -0.336

Bond lengths, start to saddle to product (Å; atoms in order): N2–O3 1.45, 1.88, 3.59; O3–C6 3.12, 1.90, 1.33